Computed reactions and their energies (electronic energies, gas phase; reactants and products apart; closed-shell steps only; machine-learned potential)

From B.BrC1=CC1
  B/C=C(\C)Br   energy change -75.2 ± 0.3 kcal/mol


From C=C[C@](C)(ON)[C@@H](C)N
  C/C=C(/C)C(C)N.N=O   energy change +25.3 ± 0.6 kcal/mol


From O=C1C(=S)NC2CSC=C12
  O=C1C2=CSCC2N=C1S   energy change +6.2 ± 0.7 kcal/mol  ([1,3] hydrogen shift)
  N=C1SC2SCC=C2C1=O   energy change +4.9 ± 0.7 kcal/mol  ([3,3] sigmatropic shift)
  CC1=C(C=S)C(=O)C(=S)N1   energy change +1.3 ± 0.7 kcal/mol
  O=C1C([S-])=N[C@H]2C[S+]=C[C@@H]12   energy change +44.5 ± 2.1 kcal/mol  (hydrogen shift)
  CS/C=C1\C=NC(=S)C1=O   energy change +19.0 ± 0.7 kcal/mol
  OC1=C=CS/C=C/NC1=S   energy change +58.1 ± 0.7 kcal/mol


From CCSC(CN)=C(C)C
  C=C.CC(C)C(=S)CN   energy change +22.2 ± 0.6 kcal/mol  (loss of ethylene)
  [CH2-]/C(C)=C(\C[NH3+])SCC   energy change +46.8 ± 0.7 kcal/mol  ([1,5] hydrogen shift)